Loss of propene, calculated (gas phase, electronic energies; products apart; closed-shell steps only)

barrier, reaction energy in kJ/mol
- CC(C)SC(=N)O → C=CC.NC(O)=S: 217 ± 2, 49 ± 2
- C/N=C/C(C=O)C(C)C → C/N=C/C=C/O.C=CC: 226 ± 3, 115 ± 3
- C#CC(=O)C(C)C → C=C=C=O.C=CC: 232 ± 1, 130 ± 1
- C#CC(C)(CCC)C(=C)CN → C#C/C(C)=C(/C)CN.C=CC: 234 ± 3, 76 ± 3
- C=C(C=O)[C@H](CCC)[C@@H](C)F → C/C(C=O)=C/C(C)F.C=CC: 243 ± 3, 106 ± 3
- C#CC(C)(F)CCC → C=C=C(C)F.C=CC: 246 ± 2, 112 ± 2
- C#CC(SCC)C(C)C → C=C=CSCC.C=CC: 252 ± 3, 98 ± 3
- CCCNC(=S)CCC → C=CC.CCCC(=N)S: 256 ± 3, 134 ± 3
- CCCO/N=C(\Br)C=N → C=CC.N=CC(Br)N=O: 266 ± 3, 164 ± 3
- CCC[C@H]1C(=O)[C@@H]1Cl → C=CC.OC1=CC1Cl: 291 ± 2, 160 ± 2
- C/C=C/C(C)(N)S → C=CC.CC(N)=S: 296 ± 2, 28 ± 2
- CCCNC(=S)CCC → C=CC.CCCC(N)=S: 384 ± 3, 89 ± 3